Calculated start, saddle point and product (electronic energies, gas phase; from a machine-learned potential, ±0.6 kcal/mol)

C=C(O)C(F)(P)CC → C=C(O)C(=P)CC.F (loss of hydrogen fluoride)

Reactant (Å):
C -0.605 2.270 -0.585
C -0.082 1.155 -1.091
O 0.354 1.122 -2.378
C 0.183 -0.109 -0.302
F 0.163 -1.169 -1.238
P 1.889 0.041 0.458
C -0.877 -0.412 0.742
C -0.638 -1.721 1.482
H -0.701 3.144 -1.212
H -0.918 2.326 0.442
H 0.478 0.200 -2.624
H 2.201 -1.336 0.418
H 2.543 0.331 -0.757
H -1.840 -0.431 0.229
H -0.904 0.416 1.448
H 0.299 -1.702 2.037
H -0.608 -2.558 0.789
H -1.440 -1.898 2.196

Transition state (Å), 48.6 kcal/mol above it:
C -0.835 2.169 -0.809
C -0.051 1.119 -1.077
O 0.556 0.962 -2.272
C 0.296 0.136 -0.032
F 0.334 -1.466 -1.320
P 1.995 -0.208 0.409
C -0.799 -0.334 0.867
C -0.483 -1.561 1.706
H -0.987 2.931 -1.558
H -1.278 2.296 0.165
H 0.682 0.002 -2.368
H 1.444 -1.343 -0.539
H 2.547 0.542 -0.653
H -1.691 -0.488 0.265
H -1.003 0.522 1.522
H 0.371 -1.394 2.361
H -0.266 -2.409 1.059
H -1.340 -1.809 2.327

Product (Å), at 5.2 kcal/mol:
C -1.053 1.960 -0.862
C -0.035 1.095 -0.983
O 0.714 1.146 -2.124
C 0.356 0.159 0.087
F 0.696 -1.786 -2.516
P 1.908 -0.506 0.274
C -0.715 -0.175 1.100
C -0.346 -1.223 2.139
H -1.275 2.634 -1.673
H -1.630 2.028 0.045
H 0.950 0.249 -2.389
H 0.794 -1.843 -1.597
H 2.503 0.139 -0.836
H -1.608 -0.488 0.554
H -0.989 0.751 1.611
H 0.501 -0.906 2.746
H -0.084 -2.172 1.674
H -1.191 -1.395 2.803

Bond lengths, start to saddle to product (Å; atoms in order): C4–F5 1.42, 2.06, 3.27; P6–H12 1.41, 1.58, 2.55; F5–H12 2.63, 1.36, 0.93